Computed reactions, easiest found (gas phase, no zero-point energy; products apart; closed-shell steps only; ±0.5 kcal/mol)

Reactions of CC#CCO
1. C=C=C(C)O; activation energy 70 kcal/mol, ΔE = -3 kcal/mol  ([1,3] shift of a group)
2. C/C=C/C=O; activation energy 72 kcal/mol, ΔE = -27 kcal/mol
3. C=C=C=C.O; activation energy 74 kcal/mol, ΔE = 21 kcal/mol  (loss of water)
4. C/C=C1\CO1; activation energy 79 kcal/mol, ΔE = 7 kcal/mol
5. C=C=C=CO.[H][H]; activation energy 83 kcal/mol, ΔE = 41 kcal/mol  (loss of hydrogen)
6. C#CC.C=O; activation energy 88 kcal/mol, ΔE = 20 kcal/mol  (loss of formaldehyde)
7. CC#CC=O.[H][H]; activation energy 96 kcal/mol, ΔE = 25 kcal/mol  (loss of hydrogen)